Computed reactions and their energies (electronic energies, gas phase; products in contact; from a machine-learned potential, ±0.7 kcal/mol)

reactant: CC(C)=C(C)C(N)C=N
product: C=C(C)[C@]1(C)[C@H](N)[C@@H]1N
reaction energy: 12.0 kcal/mol

reactant: CC(C)=C(C)C(N)C=N
product: CC1=C(C)[C@@H](N)[C@@H](N)C1
reaction energy: -16.8 kcal/mol

reactant: CC(C)=C(C)C(N)C=N
product: C[C@@H]1[C@@H](N)C=NC1(C)C
reaction energy: -18.2 kcal/mol

---

reactant: C#CCC[SH+]CN
product: C#CCCSC[NH3+]
reaction energy: -19.2 kcal/mol

reactant: C#CCC[SH+]CN
product: C=C=C.C=[S+]CN
reaction energy: 24.1 kcal/mol